[4+2] cycloaddition, calculated barrier and reaction energy (gas phase, no zero-point energy; relative to separate molecules; ±4 kJ/mol)

barrier, reaction energy in kJ/mol
C=CC(=O)CN.FC(F)C1=CN1 | NCC1=CC[C@@]2(C(F)F)N[C@H]2O1 | 16 | -314
C=NC#CNN.N=CCC(N)Br | NNC1=C=NCN[C@@H]1C[C@H](N)Br | 49 | -93
C=CCC(C)=S.S=C=C=CCCl | C=CC[C@@]1(C)SC#C[C@@H](CCl)S1 | 53 | -33
C=C1NNC1O.O=C=C1N=N1 | O=C1C2=NN2C[C@@]12NN[C@H]2O | 101 | -133
BrC1=CNOC1.Nc1ccsc1 | NC1=C[C@@H]2S[C@H]1[C@@H]1NOC[C@]21Br | 105 | -74
C#CC(=C)Cl.C=C/N=C1/CN1 | ClC1=C=CCC(/N=C2/CN2)C1 | 106 | -78
FC1C=CC1=S.SC#CCS | F[C@@H]1C2=C[C@@H]1C(CS)=C(S)S2 | 107 | -78
FC1C=CC1=S.SC#CCS | F[C@@H]1C2=C[C@H]1C(CS)=C(S)S2 | 120 | -60
C=C/C(C)=C\S.C=N/C(C)=C\Br | C=C[C@@]1(C)CN=C(C)[C@H](Br)[C@H]1S | 126 | -185
C=CCC(C)=S.S=C=C=CCCl | CC(=S)C[C@@H]1CSC#C[C@@H]1CCl | 132 | -36
C#C/C=C(/N)F.ONC/C=C/Br | N[C@@]1(F)C=C=C[C@@H](Br)[C@@H]1CNO | 134 | -74
C#C/C(C)=N/O.C/C=C/C=C=S | CC1=C=C[C@@H](C=C=S)[C@H](C)N1O | 137 | -7